Isomers by computed energy, kcal/mol (electronic energies, gas phase; best shapes found)

C=C1CCCN=C1C < CC1=CC(C)CC=N1 < CC1=NCC[C@@H]2C[C@H]12 < C=C1NCC[C@@H]2C[C@H]12 < C=CC/C=C(/C)N=C
0.0, 0.5 ± 0.6, 7.4 ± 0.6, 15.6 ± 0.6, 27.1 ± 0.6

C=CC=S < CC=C=S < C#CCS < SC1=CC1 < SC1C=C1 < C=C[C]S < [CH2-]C1=C[SH+]1
0.0, 3.1 ± 0.3, 19.1 ± 0.3, 34.2 ± 0.3, 36.8 ± 0.3, 46.9 ± 0.3, 64.3 ± 0.3